Computed reactions, easiest found (gas phase, electronic energies; products apart; closed-shell steps only; ±0.7 kcal/mol)

reaction, barrier, reaction energy (kcal/mol)
COc1ccc(CC(=O)/N=C/Br)cc1 >> COC1=CC=C2CC3=N[C@H](Br)[C@H]1[C@H]2O3  86.2  55.4
C=CC/C=N\C(=O)CCO >> C=C/C=C/N=C(\O)CCO  34.7  0.2
C=CC/C=N\C(=O)CCO >> OCCC1=N[C@@H]2C[C@@H](C2)O1  56.3  4.8
C=CC/C=N\C(=O)CCO >> OCCC1=N[C@H]2C[C@H]2CO1  61.2  2.5
C=CC/C=N\C(=O)CCO >> C=CC1CN=C(CCO)O1  62.2  -5.5
C=CC/C=N\C(=O)CCO >> OCCC1N=CC=CCO1  66.0  8.9
C=CC/C=N\C(=O)CCO >> C=CCC/N=C1/OC1CO  71.5  35.9
C=CC/C=N\C(=O)CCO >> C=CC/C=N\C(C)=O.C=O  96.7  20.8
CN(C)/C=N/C(=O)C[SiH3] >> C=C([O-])N([SiH3])C=[N+](C)C  31.8  25.6
CN(C)/C=N/C(=O)C[SiH3] >> C[N+](C)=C/N=C(\O)C[SiH2-]  52.0  51.3
CN(C)/C=N/C(=O)C[SiH3] >> C[N+](C)=CN/C([O-])=C\[SiH3]  58.9  26.6
CN(C)/C=N/C(=O)C[SiH3] >> CN(C)/C=N/C(O)=C/[SiH3]  61.0  15.4
CN(C)/C=N/C(=O)C[SiH3] >> CN(C)C/N=C1/OC1[SiH3]  88.3  56.4